Reactions found by calculation (gas phase, electronic energies; products apart; closed-shell steps only; machine-learned potential, ±3 kJ/mol)

CCC/C(=N/[CH3:3])[O:1][CH3:2]>>CCCC(N=[CH2:3])=[O:1].[CH4:2]
broken O1-C2, C3-H4; formed C2-H4
ΔE -2 kJ/mol, barrier 287 kJ/mol

CCC/[C:1]([O:2][CH3:3])=[N:4]/[CH3:5]>>CCC[C:1]#[N:4].[CH4:5].[O:2]=[CH2:3]
broken C1-O2, C3-H6, N4-C5; formed C5-H6
ΔE +53 kJ/mol, barrier 389 kJ/mol


CO/C([CH2:1][O:3][CH3:4])=[N:2]/CF>>COC(=[CH2:1])[NH:2]CF.[O:3]=[CH2:4]
broken C1-O3, C4-H5; formed N2-H5
ΔE +59 kJ/mol, barrier 270 kJ/mol

CO/C(=N/[CH2:2]F)[CH2:1][O:3]C>>COC(/N=[CH:2]\F)=[CH2:1].C[OH:3]
broken C1-O3, C2-H4; formed O3-H4
ΔE +79 kJ/mol, barrier 336 kJ/mol


CO/C(=N/[CH2:2]c1ccco1)[CH2:1][C:3](=O)OC>>COC(/N=[CH:2]\c1ccco1)=[CH2:1].CO[CH:3]=O
broken C1-C3, C2-H4; formed C3-H4
ΔE +145 kJ/mol, barrier 294 kJ/mol

COC(=O)C/C(=N\[CH2:1]c1occ[cH:2]1)OC>>COC(=O)C/C(=N\[CH:1]=C1/OC=C[CH2:2]1)OC
broken C1-H3; formed C2-H3
ΔE +56 kJ/mol, barrier 383 kJ/mol